Calculated reactions and barriers (gas phase, electronic energies; reactants and products apart; closed-shell steps only; machine-learned potential, ±0.5 kcal/mol)

C=[CH:1][CH2:2][O:3]C(Cc1ccco1)=[O:4] → C=[C:1]=[CH2:2].c1coc(CC(=[O:3])[OH:4])c1 (fragmentation): broken C1–H5, C2–O3; formed O4–H5; ΔE = +24.9 kcal/mol, barrier 65.5 kcal/mol

O=C(C[c:3]1occ[cH:4]1)O[CH2:2]C=[CH2:1] → O=C1C[C:3]2(OC=C[CH2:4]2)[CH2:1]C=[CH:2]O1 (rearrangement): broken C2–H5; formed C1–C3, C4–H5; ΔE = +0.9 kcal/mol, barrier 70.2 kcal/mol


C[C:1]1=C=C[NH:2][O:3][CH2:4]1 → C[C:1]#CC=[NH:2].[O:3]=[CH2:4] (retro-[4+2] cycloaddition): broken C1–C4, N2–O3; ΔE = -30.7 kcal/mol, barrier 15.4 kcal/mol


C=[C:2]=C=[N:3]CC.SCOCC[NH2:1] → C=[C:2]([C][NH:3]CC)[NH:1]CCOCS (addition): broken N1–H4; formed N1–C2, H4–N3; ΔE = -12.7 kcal/mol, barrier 27.6 kcal/mol

CCN=C=[C:3]=[CH2:2].N[CH2:1]COCS → CCN=C=[CH:3][CH2:2][CH:1](N)COCS (addition): broken C1–H4; formed C1–C2, H4–C3; ΔE = -39.5 kcal/mol, barrier 74.3 kcal/mol